Calculated start, saddle point and product (gas phase, no zero-point energy; ±3 kJ/mol)

S=C=NCOc1ccccc1 → C=NC(=S)C1C=CC=CC1=O ([3,3] sigmatropic shift)

Reactant (Å):
C 1.064 2.062 1.033
N 1.861 2.022 -0.163
C 1.896 1.441 -1.210
S 2.065 0.760 -2.618
O 0.803 0.787 1.548
C 0.025 -0.031 0.749
C 0.510 -1.305 0.493
C -0.244 -2.182 -0.277
C -1.473 -1.784 -0.792
C -1.949 -0.506 -0.527
C -1.206 0.377 0.249
H 1.620 2.585 1.804
H 0.146 2.607 0.806
H 1.473 -1.588 0.892
H 0.135 -3.173 -0.480
H -2.056 -2.466 -1.392
H -2.908 -0.194 -0.915
H -1.592 1.362 0.471

Transition state (Å), 195 kJ/mol above it:
C 1.652 2.034 0.897
N 2.107 1.147 0.072
C 1.493 0.462 -0.821
S 1.392 0.226 -2.391
O 0.174 0.903 1.901
C -0.280 0.180 0.970
C 0.523 -0.872 0.395
C -0.078 -1.807 -0.499
C -1.307 -1.553 -1.020
C -2.042 -0.400 -0.601
C -1.555 0.445 0.348
H 2.268 2.317 1.736
H 0.819 2.671 0.624
H 1.400 -1.163 0.955
H 0.490 -2.669 -0.820
H -1.747 -2.225 -1.743
H -3.015 -0.213 -1.037
H -2.121 1.295 0.704

Product (Å), at +113 kJ/mol:
C 2.714 1.854 0.791
N 2.500 0.676 0.376
C 1.458 0.371 -0.473
S 1.421 0.806 -2.040
O -0.338 1.452 1.434
C -0.684 0.519 0.732
C 0.367 -0.460 0.180
C -0.163 -1.528 -0.723
C -1.470 -1.667 -0.973
C -2.441 -0.743 -0.410
C -2.085 0.282 0.388
H 3.577 2.033 1.420
H 2.054 2.684 0.547
H 0.809 -0.934 1.063
H 0.563 -2.201 -1.160
H -1.823 -2.463 -1.612
H -3.485 -0.885 -0.658
H -2.804 0.981 0.791

Changing bonds at start, saddle and product (Å; atoms numbered as listed): C1-O5 1.40, 2.11, 3.14; C3-C7 3.52, 2.05, 1.52